Partners for c1coc(C2CS2)c1: lowest computed barriers found (gas phase, no zero-point energy; relative to the pair in contact; products in contact; machine-learned potential, ±3 kJ/mol)

barrier and reaction energy in kJ/mol
methaniminium → NC[C@]1([C@H]2CS2)C=CC=[O+]1   11   -6
fluoride → FC(C[S-])c1ccco1   44   -49
acetaldehyde enolate → C=COC(C[S-])c1ccco1   51   -34
ammonium → C1=CC(C2CS2)=[O+]C1.N   53   16
acetate → CC(=O)OCC([S-])c1ccco1   59   -8
nitrite → O=NOCC([S-])c1ccco1   63   -4
bromide → [S-]CC(Br)c1ccco1   65   63